Computed reactions and their energies (gas phase, no zero-point energy; reactants and products apart; closed-shell steps only; ±0.6 kcal/mol)

**NOCCSCC(O)S**

| product | reaction energy (kcal/mol) |
|---|---|
| NOCCSCC=S.O | 10.8 |
| NOCCSCC=O.S | 10.8 |
| NOCCS/C=C/S.O | 12.0 |
| C=C(O)S.NOCCS | 18.8 |
| C=CON.OC(S)CS | 18.8 |

**CO[C@@H](C)[C@@H](C)[C@@](C)(N)S**

| product | reaction energy (kcal/mol) |
|---|---|
| CO[C@@H](C)[C@@H](C)[C@@](C)([NH3+])[S-] | 12.7 |
| C=C(N)[C@H](C)[C@H](C)OC.S | 15.0 |
| CO[C@@H](C)[C@@H](C)C(C)=N.S | 12.4 |
| CN[C@@](C)(S)[C@H](C)[C@H](C)O | -3.7 |
| CC[C@@](C)(OC)[C@@](C)(N)S | 1.2 |
| C=C(N)S.CCC(C)OC | 19.4 |

**NCN(Cl)C(=C=S)NCl**

| product | reaction energy (kcal/mol) |
|---|---|
| Cl.S=C1NCN=C1NCl | -61.7 |
| N=C(C(=S)Cl)N(Cl)CN | -41.3 |
| N=C([C]SCl)N(Cl)CN | -14.3 |
| NCN(Cl)/C(C=S)=N\Cl | -10.6 |

**Cl.O=C(O)C1=CCC1**

| product | reaction energy (kcal/mol) |
|---|---|
| OC(O)=C1CCC1Cl | 2.6 |
| OC(O)(Cl)C1=CCC1 | 7.7 |
| O.O=C(Cl)C1=CCC1 | 7.8 |
| O=C(O)C1(Cl)CCC1 | -19.0 |